Computed reactions, easiest found (electronic energies, gas phase; relative to the pair in contact; products in contact; closed-shell steps only; ±0.6 kcal/mol)

# N.[O-]/C(Cl)=C/Br
- [Br-].[NH3+]/C=C(\[O-])Cl: barrier 48.8 kcal/mol, ΔE = -22.6 kcal/mol  (substitution at carbon)


# O.O=[N+](O)OCCCO
- O=CCCO.O=NO.[OH3+]: barrier 65.0 kcal/mol, ΔE = -30.7 kcal/mol